[R]NC(N)=O (loss of isocyanic acid): calculated barriers against R (gas phase, electronic energies; products apart; closed-shell steps only; lowest routes found; from a machine-learned potential)

R = oxiranyl: NC(=O)NC1CO1 → N=C=O.NC1CO1

| R | barrier (kcal/mol) | reaction energy (kcal/mol) |
|---|---|---|
| acetoxy | 48.9 ± 0.6 | 18.1 ± 0.6 |
| isopropenyl | 50.6 ± 0.5 | 20.2 ± 0.5 |
| bromo | 50.8 ± 0.3 | 18.6 ± 0.3 |
| 4-methoxyphenyl | 50.8 ± 0.8 | 20.9 ± 0.8 |
| 4-methylphenyl | 51.1 ± 0.8 | 20.5 ± 0.8 |
| phenyl | 51.1 ± 0.7 | 20.0 ± 0.7 |
| 4-aminophenyl | 51.1 ± 0.8 | 21.8 ± 0.8 |
| 4-fluorophenyl | 51.4 ± 0.8 | 20.3 ± 0.8 |
| chloro | 51.6 ± 0.3 | 19.0 ± 0.3 |
| 4-chlorophenyl | 51.6 ± 0.8 | 19.9 ± 0.8 |
| cyanomethyl | 51.7 ± 0.5 | 21.6 ± 0.5 |
| H | 51.8 ± 0.3 | 20.1 ± 0.3 |
| methoxy | 51.8 ± 0.4 | 22.5 ± 0.4 |
| 4-(trifluoromethyl)phenyl | 52.5 ± 1.0 | 19.3 ± 1.0 |
| dimethylamino | 52.6 ± 0.5 | 25.6 ± 0.5 |
| methylsulfinyl | 52.7 ± 0.5 | 15.8 ± 0.5 |
| 4-cyanophenyl | 52.9 ± 0.8 | 19.1 ± 0.8 |
| 2-thienyl | 53.0 ± 0.6 | 22.1 ± 0.6 |
| 4-pyridyl | 53.1 ± 0.7 | 18.9 ± 0.7 |
| 2-furyl | 53.1 ± 0.6 | 21.1 ± 0.6 |
| dimethylphosphino | 53.4 ± 0.5 | 22.7 ± 0.5 |
| oxiranyl | 53.4 ± 0.5 | 20.2 ± 0.5 |
| mercapto | 53.6 ± 0.3 | 22.8 ± 0.3 |
| vinyl | 53.9 ± 0.4 | 22.5 ± 0.4 |
| chloromethyl | 54.5 ± 0.4 | 20.4 ± 0.4 |
| trifluoromethyl | 54.9 ± 0.6 | 16.2 ± 0.6 |
| methylthio | 54.9 ± 0.4 | 23.9 ± 0.4 |
| difluoromethyl | 55.0 ± 0.5 | 19.0 ± 0.5 |
| fluoromethyl | 55.4 ± 0.4 | 20.2 ± 0.4 |
| trifluoromethoxy | 55.4 ± 0.6 | 19.0 ± 0.6 |
| silyl | 56.0 ± 0.3 | 23.2 ± 0.3 |
| methylsulfonyl | 57.5 ± 0.6 | 19.6 ± 0.6 |
| cyano | 58.1 ± 0.4 | 19.0 ± 0.4 |